Computed reactant, transition state and product (gas phase, no zero-point energy; machine-learned potential, ±0.7 kcal/mol)

COC=C=C(S)C1CC1 → CO/C=C/C(=S)C1CC1 ([1,3] hydrogen shift)

Reactant (Å):
C 2.0 -1.8 -2.3
O 1.3 -0.8 -1.7
C 0.2 -1.1 -1.1
C -0.6 -0.3 -0.5
C -1.4 0.6 0.1
S -2.8 1.4 -0.7
C -1.2 1.0 1.5
C -0.1 0.5 2.4
C -0.0 1.9 1.9
H 2.9 -1.4 -2.8
H 2.4 -2.5 -1.5
H 1.4 -2.4 -3.0
H -0.1 -2.2 -1.1
H -2.6 0.8 -1.9
H -2.2 1.3 2.0
H -0.3 0.3 3.4
H 0.5 -0.2 1.9
H -0.2 2.7 2.6
H 0.6 2.1 1.1

Transition state (Å), 37.8 kcal/mol above it:
C 1.6 -2.1 -2.4
O 1.2 -0.7 -2.0
C 0.4 -0.6 -1.0
C -0.4 0.4 -0.9
C -1.4 0.8 0.1
S -2.8 1.2 -0.8
C -1.2 1.0 1.5
C -0.1 0.3 2.3
C 0.0 1.8 2.0
H 2.4 -2.0 -3.0
H 1.8 -2.6 -1.5
H 0.8 -2.5 -2.9
H 0.3 -1.5 -0.4
H -1.6 0.9 -1.8
H -2.1 1.2 2.1
H -0.3 -0.0 3.3
H 0.5 -0.3 1.7
H -0.2 2.5 2.8
H 0.7 2.1 1.3

Product (Å), at -25.3 kcal/mol:
C 0.1 -3.1 -2.0
O -0.0 -1.7 -2.3
C -0.0 -0.9 -1.2
C -0.1 0.4 -1.3
C -0.1 1.4 -0.2
S -0.2 3.0 -0.6
C -0.1 0.9 1.2
C 0.7 1.7 2.2
C -0.8 1.7 2.2
H 0.1 -3.6 -2.9
H 1.1 -3.3 -1.5
H -0.7 -3.4 -1.4
H 0.0 -1.4 -0.2
H -0.2 0.8 -2.3
H -0.1 -0.2 1.3
H 1.3 1.1 2.9
H 1.2 2.6 1.8
H -1.3 1.2 3.0
H -1.2 2.6 1.9

Bond lengths, start to saddle to product (Å; atoms in order): S6-H14 1.34, 1.62, 2.77; C4-H14 2.65, 1.49, 1.08


C[Si@@]1(S)CCOC[C@H]1C(N)=O → C[Si@@]1(S)CCOC[C@H]1C(=N)O ([1,3] hydrogen shift)

Reactant (Å):
C -1.8 1.8 -0.2
Si -1.0 0.3 0.5
S -1.6 -0.2 2.5
C -1.1 -1.2 -0.6
C 0.0 -2.2 -0.2
O 1.3 -1.6 -0.3
C 1.6 -0.8 0.8
C 0.9 0.6 0.7
C 1.4 1.5 -0.4
N 1.8 0.9 -1.5
O 1.4 2.7 -0.3
H -1.7 2.7 0.5
H -1.5 2.1 -1.2
H -2.9 1.6 -0.3
H -2.9 -0.5 2.1
H -2.1 -1.6 -0.5
H -0.9 -0.9 -1.6
H -0.2 -2.6 0.8
H 0.0 -3.0 -0.9
H 2.7 -0.6 0.8
H 1.3 -1.2 1.8
H 1.0 1.2 1.7
H 1.8 -0.1 -1.6
H 2.2 1.4 -2.3

Transition state (Å), 46.1 kcal/mol above it:
C -1.8 1.8 -0.2
Si -1.0 0.3 0.5
S -1.6 -0.1 2.5
C -1.1 -1.2 -0.6
C -0.0 -2.2 -0.2
O 1.3 -1.7 -0.2
C 1.6 -0.8 0.8
C 0.9 0.6 0.7
C 1.4 1.3 -0.5
N 1.9 0.9 -1.6
O 1.4 2.6 -0.5
H -1.7 2.7 0.4
H -1.4 2.0 -1.2
H -2.9 1.6 -0.3
H -2.9 -0.4 2.1
H -2.1 -1.7 -0.5
H -0.9 -0.9 -1.6
H -0.2 -2.6 0.8
H -0.0 -3.1 -0.9
H 2.7 -0.7 0.9
H 1.3 -1.3 1.8
H 1.1 1.2 1.6
H 2.0 -0.1 -1.8
H 1.9 2.2 -1.7

Product (Å), at 12.9 kcal/mol:
C -1.8 1.8 -0.3
Si -0.9 0.3 0.4
S -1.6 -0.1 2.4
C -1.1 -1.2 -0.6
C -0.0 -2.3 -0.2
O 1.3 -1.8 -0.2
C 1.6 -0.9 0.8
C 0.9 0.5 0.6
C 1.5 1.3 -0.5
N 1.9 0.8 -1.6
O 1.4 2.6 -0.4
H -1.7 2.6 0.3
H -1.4 2.0 -1.3
H -2.9 1.6 -0.4
H -2.8 -0.4 2.1
H -2.1 -1.7 -0.5
H -0.9 -1.0 -1.7
H -0.3 -2.6 0.8
H -0.1 -3.1 -0.8
H 2.7 -0.8 0.8
H 1.3 -1.3 1.8
H 1.1 1.1 1.5
H 1.9 -0.2 -1.6
H 1.7 3.0 -1.2

Changing bonds at start, saddle and product (Å; atoms numbered as listed): N10-H24 1.00, 1.32, 2.24; O11-H24 2.49, 1.32, 0.97